Computed reactions and barriers (electronic energies, gas phase; reactants and products apart; closed-shell steps only)

C=C(C)C[SH:3].OCN=C=[C:1]=[S:2] → C=C(C)C[S:3][S:2][CH:1]=C=NCO (addition): broken S3–H4; formed C1–H4, S2–S3; barrier 1.18 ± 0.09 eV; ΔE = -1.81 ± 0.09 eV

C=C1[C@@H](C)O[BH:3][C@H:1]1[NH2:2] → C=C1C(C)O[BH2-:3][NH+:2]=[CH:1]1 (rearrangement): broken C1–B3, N2–H4; formed N2–B3, B3–H4; barrier 2.64 ± 0.02 eV; ΔE = +0.18 ± 0.02 eV

C=C1[C@H](N)B[O:1][C@@H:2]1[CH3:3] → C=C(C(N)B[OH:1])[CH:2]=[CH2:3] (rearrangement): broken O1–C2, C3–H4; formed O1–H4; barrier 2.96 ± 0.02 eV; ΔE = +0.27 ± 0.02 eV

C[C@H]1OB[C@@H]([NH2:3])[C:2]1=[CH2:1] → C[C@H]1OB[C@@H]2[C@@:2]1([CH3:1])[NH:3]2 (rearrangement): broken N3–H4; formed C1–H4, C2–N3; barrier 3.14 ± 0.02 eV; ΔE = +0.12 ± 0.02 eV

C=[C:1]1[C@@H](C)OB[C@H:2]1[NH2:3] → C=[CH:1]C(C)OB[CH:2]=[NH:3] (rearrangement): broken C1–C2, N3–H4; formed C1–H4; barrier 4.33 ± 0.03 eV; ΔE = +0.62 ± 0.02 eV

C[C@H](S)[C@:2](CON)([CH2:1]C)[SH:3] → CC(S)/[C:2](CON)=[CH:1]\C.[SH2:3] (loss of hydrogen sulfide): broken C1–H4, C2–S3; formed S3–H4; barrier 3.02 ± 0.09 eV; ΔE = +0.86 ± 0.03 eV

CC[C@@:1]([C@H](C)S)([SH:2])[CH2:3]ON → CC[C:1](C(C)S)=[S:2].NO[CH3:3] (fragmentation): broken C1–C3, S2–H4; formed C3–H4; barrier 3.31 ± 0.03 eV; ΔE = +0.79 ± 0.03 eV

CC[C@@:1](S)(CON)[C@H:2](C)[SH:3] → CC[CH:1](S)CON.C[CH:2]=[S:3] (fragmentation): broken C1–C2, S3–H4; formed C1–H4; barrier 3.33 ± 0.03 eV; ΔE = +0.90 ± 0.03 eV

CC[C@:1](CON)([SH:2])[C@H:3](C)S → CC[C:1](CON)=[S:2].C[CH2:3]S (fragmentation): broken C1–C3, S2–H4; formed C3–H4; barrier 3.35 ± 0.03 eV; ΔE = +0.85 ± 0.03 eV

C[C@H](S)[C@:2](CON)([CH2:1]C)[SH:3] → CC(S)[C:2](CON)=[S:3].C[CH3:1] (loss of ethane): broken C1–C2, S3–H4; formed C1–H4; barrier 3.37 ± 0.03 eV; ΔE = +0.77 ± 0.03 eV

C[C@@H]([C@:2](S)(CON)[CH2:1]C)[SH:3] → C[C@H]1[C@:2](S)(CON)[S:3]1.C[CH3:1] (loss of ethane): broken C1–C2, S3–H4; formed C1–H4, C2–S3; barrier 3.68 ± 0.03 eV; ΔE = +0.71 ± 0.03 eV

COC(CF)=[C:2]=CN[CH3:1] → CO/C(CF)=[CH:2]/C=[NH+]\[CH2-:1] ([1,4] hydrogen shift): broken C1–H3; formed C2–H3; barrier 1.59 ± 0.03 eV; ΔE = +0.49 ± 0.03 eV

C[NH:1]C=C=[C:2](CF)[O:3]C → C/[N:1]=C/C#[C:2]CF.C[OH:3] (loss of methanol): broken N1–H4, C2–O3; formed O3–H4; barrier 2.07 ± 0.03 eV; ΔE = +0.81 ± 0.03 eV

CN[CH:1]=C=[C:2](CF)[O:3][CH3:4] → CN[CH2:1]C#[C:2]CF.[O:3]=[CH2:4] (loss of formaldehyde): broken C2–O3, C4–H5; formed C1–H5; barrier 2.36 ± 0.03 eV; ΔE = +0.86 ± 0.03 eV

CO[C:2](=C=C[NH:1]C)[CH2:3]F → CO[C:2]#C/C=[N:1]/C.F[CH3:3] (loss of fluoromethane): broken N1–H4, C2–C3; formed C3–H4; barrier 3.86 ± 0.03 eV; ΔE = +1.37 ± 0.03 eV

O=C1C2=[N:1]N1N2.O[PH:2]C(F)N=[S:3] → [O-]C1=C2NN1[N:1]2[PH:2]1(O)C(F)N=[S+:3]1 (two become one): formed N1–P2, P2–S3; barrier -0.10 ± 0.09 eV; ΔE = -1.92 ± 0.09 eV

COCONC[O:1][CH:2](N)[OH:3] → COCONC[OH:1].N[CH:2]=[O:3] (fragmentation): broken O1–C2, O3–H4; formed O1–H4; barrier 1.68 ± 0.03 eV; ΔE = +0.05 ± 0.03 eV

COCONCO[CH:1]([NH2:2])[OH:3] → COCONCO[CH:1]=[O:3].[NH3:2] (loss of ammonia): broken C1–N2, O3–H4; formed N2–H4; barrier 1.86 ± 0.03 eV; ΔE = -0.02 ± 0.03 eV

COCONC[O:1][CH:2](O)[NH2:3] → COCONC[OH:1].O[CH:2]=[NH:3] (fragmentation): broken O1–C2, N3–H4; formed O1–H4; barrier 2.40 ± 0.03 eV; ΔE = +0.51 ± 0.03 eV

COCONCO[CH:1]([NH2:2])[OH:3] → COCONCO[CH:1]=[NH:2].[OH2:3] (loss of water): broken C1–O3, N2–H4; formed O3–H4; barrier 2.49 ± 0.03 eV; ΔE = +0.54 ± 0.03 eV

COCO[NH:1][CH2:2][O:3]C(N)O → COCO[N:1]=[CH2:2].NC(O)[OH:3] (fragmentation): broken N1–H4, C2–O3; formed O3–H4; barrier 2.49 ± 0.03 eV; ΔE = +0.22 ± 0.03 eV

COC[O:1][NH:2][CH2:3]OC(N)O → COC[OH:1].NC(O)O[CH:3]=[NH:2] (fragmentation): broken O1–N2, N2–H4, C3–H5; formed O1–H4, N2–H5; barrier 3.26 ± 0.03 eV; ΔE = -1.47 ± 0.03 eV

C=COC[C:1](=O)[C:2](=O)[Cl:3] → C=COC[C:1](=O)[Cl:3].[O+]#[C-:2] (loss of carbon monoxide): broken C1–C2, C2–Cl3; formed C1–Cl3; barrier 1.33 ± 0.03 eV; ΔE = -0.07 ± 0.03 eV

O=C(CO[CH:2]=[CH2:1])[C:3](Cl)=[O:4] → O=C1CO[C@H:2]2[CH2:1][C@:3]1(Cl)[O:4]2 (rearrangement): formed C1–C3, C2–O4; barrier 1.82 ± 0.03 eV; ΔE = +0.08 ± 0.03 eV

O=C(Cl)C([CH2:3][O:2]C=[CH2:1])=[O:4] → O=C(Cl)C(=[CH2:3])[O:4][CH2:1]C=[O:2] ([3,3] sigmatropic shift): broken O2–C3; formed C1–O4; barrier 1.93 ± 0.03 eV; ΔE = -0.09 ± 0.03 eV

O=C(CO[CH:2]=[CH2:1])[C:3](=O)[Cl:4] → O=C1CO[CH:2]([CH2:1][Cl:4])[C:3]1=O (rearrangement): broken C3–Cl4; formed C1–Cl4, C2–C3; barrier 1.98 ± 0.03 eV; ΔE = -0.36 ± 0.03 eV

ClC(C(CO[CH:2]=[CH2:1])=[O:3])=[O:4] → ClC1=C2CO[CH:2]([CH2:1][O:4]1)[O:3]2 (rearrangement): formed C1–O4, C2–O3; barrier 2.67 ± 0.03 eV; ΔE = +1.41 ± 0.03 eV

C=[CH:1][O:2][CH2:3]C(C(=O)Cl)=[O:4] → C=[C:1]=[O:2].O=C(Cl)C(=[CH2:3])[OH:4] (loss of ketene): broken C1–H5, O2–C3; formed O4–H5; barrier 2.79 ± 0.03 eV; ΔE = +0.13 ± 0.03 eV

F[C:4]1=C([CH2:3][O:2][CH3:1])CCC1 → F[CH:4]1CCCC1=[CH2:3].[CH2:1]=[O:2] (loss of formaldehyde): broken C1–H5, O2–C3; formed C4–H5; barrier 2.27 ± 0.03 eV; ΔE = +0.48 ± 0.03 eV

FC1=C([CH2:3][O:2][CH3:1])CCC1 → FC1=C([CH:3]=[O:2])CCC1.[CH4:1] (loss of methane): broken C1–O2, C3–H4; formed C1–H4; barrier 3.96 ± 0.09 eV; ΔE = -0.20 ± 0.03 eV

COCC1=[C:1]([F:2])[CH2:3]CC1 → COCC1=[C:1]=[CH:3]CC1.[FH:2] (loss of hydrogen fluoride): broken C1–F2, C3–H4; formed F2–H4; barrier 4.94 ± 0.03 eV; ΔE = +3.24 ± 0.03 eV